Computed reactions and their energies (electronic energies, gas phase; reactants and products apart; from a machine-learned potential, ±0.6 kcal/mol)

Start: C[C@@](O)(S)[C@@H](O)SC(Br)=C=O

| product | reaction energy (kcal/mol) |
|---|---|
| CC(O)(S)C=O.O=CC(=S)Br | 9.6 |
| C[C@]1(S)OC(=O)[C@@H](Br)S[C@@H]1O | -22.4 |
| C=C(O)C(O)SC(Br)=C=O.S | 21.0 |

Start: C=C(Cl)C(C)Br.C=C/N=C(/C)F

| product | reaction energy (kcal/mol) |
|---|---|
| C/C(F)=N/C(C)C/C(Cl)=C(\C)Br | -23.9 |
| C=CN(C(=C)F)[C@@](C)(Cl)[C@H](C)Br | -5.7 |
| C=C=N[C@@](C)(F)[C@@](C)(Cl)[C@H](C)Br | -9.5 |

Start: C[C@@](O)(F)[C@@H](S)NO

| product | reaction energy (kcal/mol) |
|---|---|
| C[C@@](O)(F)[C@@H]([S-])[NH2+]O | 11.0 |
| CC(=O)C(S)NO.F | 12.2 |
| C=C(O)C(S)NO.F | 23.8 |
| C/C(O)=C(\S)NO.F | 18.0 |
| CC(O)(F)/C=N\O.S | 14.8 |
| C[C@](O)(S)[C@H](F)NO | 8.3 |
| CC(O)(F)C(=N)S.O | -25.7 |